Easiest computed reactions found for C=C=CC#CC, by partner (gas phase, no zero-point energy; relative to separate molecules; from a machine-learned potential)

| partner | products | barrier (kcal/mol) | reaction energy (kcal/mol) |
|---|---|---|---|
| nitrone | C=C=CC1=C(C)ON(C)C1 | 13.0 ± 0.7 | -50.0 ± 0.7 |
| formonitrile oxide | C=C=Cc1cnoc1C | 13.9 ± 0.7 | -80.9 ± 0.6 |
| hydroxyborane | C=C=C/C(BO)=C\C | 14.2 ± 0.6 | -50.0 ± 0.6 |
| cyclopentadiene | C=C1[C@H](C#CC)[C@H]2C=C[C@@H]1C2 | 16.0 ± 0.5 | -38.5 ± 0.5 |
| 1,3-butadiene | C=C1CC=CCC1C#CC | 19.1 ± 0.4 | -54.8 ± 0.4 |
| isoprene | C=C1CC=C(C)CC1C#CC | 21.5 ± 0.5 | -55.2 ± 0.5 |
| hydrogen bromide | C=CC=C=C(C)Br | 21.6 ± 2.1 | -31.5 ± 0.5 |
| nitric acid | CC#C/C=C1\CON(O)O1 | 29.6 ± 0.7 | -24.2 ± 0.7 |
| silane | C=CC=C=C(C)[SiH3] | 35.7 ± 0.5 | -45.1 ± 0.5 |
| boron trifluoride | CC#C/C=C(\CF)B(F)F | 37.7 ± 0.7 | 3.3 ± 0.7 |